Calculated start, saddle point and product (electronic energies, gas phase; machine-learned potential, ±0.6 kcal/mol)

C=C=CCN(N)C#N → C=CC(=C)N=C=NN ([3,3] sigmatropic shift)

15
reactant, positions in Å
C -2.8 0.2 -1.3
C -2.0 0.2 -0.3
C -1.1 0.2 0.7
C 0.3 0.8 0.6
N 1.2 -0.4 0.7
N 2.6 0.1 0.8
C 1.1 -1.4 -0.2
N 0.9 -2.2 -0.9
H -2.8 -0.7 -1.9
H -3.4 1.0 -1.5
H -1.4 -0.2 1.7
H 0.4 1.3 -0.3
H 0.5 1.4 1.4
H 3.0 0.1 -0.1
H 3.1 -0.6 1.4

15
transition state, 36.9 kcal/mol above the reactant
C -2.2 -0.2 -1.5
C -1.5 -0.2 -0.4
C -1.2 0.3 0.9
C -0.0 0.9 1.1
N 1.4 -0.4 0.8
N 2.5 0.3 0.3
C 0.8 -1.2 -0.0
N -0.1 -1.7 -0.6
H -2.0 -0.9 -2.3
H -2.9 0.6 -1.7
H -1.8 -0.2 1.7
H 0.4 1.5 0.3
H 0.2 1.2 2.1
H 2.7 0.1 -0.7
H 3.3 0.1 0.8

15
product, -8.7 kcal/mol relative to the reactant
C -2.5 -0.9 -0.9
C -1.3 -0.4 -0.4
C -1.4 0.6 0.7
C -0.3 1.3 1.2
N 2.1 -0.9 0.1
N 3.0 0.2 0.1
C 1.0 -0.8 -0.4
N -0.1 -0.8 -0.9
H -2.4 -1.7 -1.7
H -3.4 -0.6 -0.5
H -2.4 0.8 1.1
H 0.7 1.1 0.9
H -0.5 2.0 2.0
H 3.2 0.5 -0.9
H 3.9 -0.2 0.4

Changing bonds at start, saddle and product (Å; atoms numbered as listed): C4–N5 1.47, 2.03, 3.51; C2–N8 3.85, 2.02, 1.41


C=C1CC1(C)SC=S → CC1=C(CSC=S)C1 ([3,3] sigmatropic shift)

16
reactant, positions in Å
C -0.2 2.0 0.8
C -0.5 0.8 0.4
C -1.3 -0.4 0.5
C -0.1 -0.3 -0.5
C -0.4 -0.2 -2.0
S 1.4 -1.3 -0.4
C 1.9 -1.4 1.3
S 1.3 -0.9 2.7
H -0.8 2.5 1.5
H 0.6 2.6 0.4
H -2.3 -0.4 0.0
H -1.1 -1.0 1.4
H 0.3 0.4 -2.5
H -1.4 0.4 -2.1
H -0.6 -1.1 -2.4
H 2.9 -1.9 1.3

16
transition state, 28.5 kcal/mol above the reactant
C 0.3 1.4 1.3
C -0.5 0.8 0.4
C -1.3 -0.5 0.3
C -0.3 -0.1 -0.7
C -0.3 0.0 -2.2
S 1.6 -1.0 -0.4
C 1.4 -1.2 1.3
S 1.3 0.1 2.3
H -0.2 1.9 2.2
H 1.0 2.1 0.9
H -2.4 -0.5 0.1
H -1.0 -1.3 1.0
H 0.5 0.7 -2.6
H -1.3 0.5 -2.5
H -0.3 -1.0 -2.6
H 1.2 -2.2 1.7

16
product, +5.6 kcal/mol relative to the reactant
C 0.5 1.0 1.3
C -0.6 0.5 0.4
C -1.9 -0.2 0.4
C -0.9 0.1 -0.8
C -0.7 -0.1 -2.2
S 2.6 -0.7 -0.3
C 2.3 -1.0 1.2
S 1.2 -0.2 2.3
H 0.1 1.8 2.0
H 1.3 1.5 0.7
H -2.8 0.5 0.5
H -2.0 -1.2 0.7
H 0.3 0.2 -2.5
H -1.4 0.4 -2.8
H -0.8 -1.2 -2.4
H 2.8 -1.9 1.7

Changing bonds at start, saddle and product (Å; atoms numbered as listed): C4–S6 1.80, 2.13, 3.68; C1–S8 3.75, 1.99, 1.81


CCC1=C=C(C)C(=O)C[SiH]1O → CCC#CC(C)C(=O)C[Si-]=[OH+]

23
reactant, positions in Å
C -1.6 -0.1 -2.5
C -2.0 -0.4 -1.1
C -1.1 0.2 -0.0
C 0.1 0.8 -0.2
C 1.3 0.9 0.1
C 2.2 2.2 0.1
C 1.9 -0.3 0.7
O 3.1 -0.4 0.9
C 0.9 -1.3 1.2
Si -0.7 -0.5 1.7
O -1.8 -1.5 2.2
H -1.5 0.9 -2.7
H -2.3 -0.6 -3.2
H -0.6 -0.6 -2.7
H -2.1 -1.4 -0.8
H -3.0 0.1 -0.9
H 3.0 2.1 -0.7
H 1.6 3.0 -0.2
H 2.7 2.3 1.0
H 1.4 -1.9 2.0
H 0.7 -2.1 0.4
H -0.4 0.6 2.6
H -1.6 -2.4 2.5

23
transition state, 43.7 kcal/mol above the reactant
C -1.8 -0.1 -2.6
C -2.1 -0.3 -1.1
C -0.9 0.1 -0.3
C 0.3 0.6 -0.5
C 1.3 0.9 0.5
C 2.0 2.2 0.5
C 2.1 -0.3 0.9
O 3.2 -0.3 1.1
C 1.1 -1.5 1.2
Si -0.6 -0.5 1.5
O -1.7 -1.6 2.1
H -1.7 1.0 -2.8
H -2.7 -0.4 -3.2
H -0.9 -0.6 -3.0
H -2.3 -1.4 -0.9
H -3.0 0.2 -0.8
H 2.7 2.2 -0.3
H 1.3 3.0 0.3
H 2.5 2.4 1.4
H 1.5 -2.0 2.1
H 1.0 -2.1 0.4
H 0.5 0.9 1.6
H -1.4 -2.5 2.4

23
product, +21.8 kcal/mol relative to the reactant
C -2.6 1.0 -2.1
C -2.4 0.3 -0.7
C -1.0 0.5 -0.2
C 0.1 0.7 0.1
C 1.5 0.9 0.5
C 2.6 0.6 -0.5
C 1.7 0.1 1.8
O 2.1 0.6 2.8
C 1.1 -1.3 1.7
Si -0.8 -1.3 1.8
O -1.1 -2.5 0.7
H -2.3 2.0 -2.0
H -3.6 0.9 -2.4
H -1.9 0.5 -2.8
H -2.6 -0.7 -0.8
H -3.1 0.7 0.0
H 2.5 -0.5 -0.8
H 2.5 1.2 -1.4
H 3.6 0.7 -0.1
H 1.5 -1.9 2.6
H 1.5 -1.8 0.8
H 1.6 2.0 0.8
H -0.4 -2.9 0.2

Changing bonds at start, saddle and product (Å; atoms numbered as listed): C3–Si10 1.87, 1.94, 2.65; Si10–H22 1.47, 1.79, 4.18; C5–H22 3.14, 1.32, 1.09